Computed reactions and barriers (gas phase, no zero-point energy; reactants and products apart; ±3 kJ/mol)

NC[c:1]1cc[cH:2]o1.[BH3:3]>>NC[C@@H:1]1C=C[C@@H:2]([BH2:3])O1
broken B3–H4; formed C1–H4, C2–B3
barrier 87 kJ/mol, ΔE = -42 kJ/mol

NC[c:1]1cc[cH:2][o:3]1.[BH3:4]>>NC[C:1]12C=C[CH2:2][O+:3]1[BH2-:4]2
broken B4–H5; formed C1–B4, C2–H5, O3–B4
barrier 100 kJ/mol, ΔE = -67 kJ/mol

---

CC(C[NH2:1])=[CH2:2].F[B:3](F)F>>C/C(C[NH3+:1])=[CH:2]/[B-:3](F)(F)F
broken C2–H4; formed N1–H4, C2–B3
barrier 130 kJ/mol, ΔE = 21 kJ/mol

C(C([CH3:2])=[CH2:3])[NH2:1].F[B:4](F)F>>F[B-:4](F)(F)[CH2:3]C(C[NH3+:1])=[CH2:2]
broken C2–H5; formed N1–H5, C3–B4
barrier 191 kJ/mol, ΔE = 21 kJ/mol

C=C(C)[CH2:1]N.F[B:2](F)[F:3]>>C=C(C)[CH:1](N)[B:2](F)F.[FH:3]
broken C1–H4, B2–F3; formed C1–B2, H4–F3
barrier 261 kJ/mol, ΔE = 139 kJ/mol